Substituent effects on [R]CC(=O)C=C(O)CN ([1,5] hydrogen shift), computed (gas phase, electronic energies; lowest routes found; from a machine-learned potential, ±3 kJ/mol)

R = dimethylamino: CN(C)CC(=O)/C=C(\O)CN → CN(C)C/C(O)=C/C(=O)CN

R,barrier / kJ/mol,reaction energy / kJ/mol
acetoxy,18,3
mercapto,20,-2
H,14,-6
fluoromethyl,17,-4
methoxycarbonyl,16,-4
dimethylamino,15,-5
dihydroxyboryl,23,-5